Loss of bromide, calculated reaction energy and barrier (gas phase, no zero-point energy; relative to separate molecules; products in contact; closed-shell steps only)

reaction energy, barrier in kcal/mol
- Br.COCOCCN → C=[NH2+].COCOC.[Br-]: 10 ± 1, 50 ± 1
- C/C(N)=C/C(C)(C)CBr → CC1=CC(C)(C)C[NH2+]1.[Br-]: -6 ± 1, 54 ± 1
- NCOCOCBr → COCOC=[NH2+].[Br-]: 2 ± 1, 62 ± 1
- Br.COCOCF → C=[O+]CF.CO.[Br-]: 65 ± 2, 70 ± 2